Computed reactant, transition state and product (gas phase, no zero-point energy; machine-learned potential, ±3 kJ/mol)

COC1=CNC(Cl)=NO1 → COC(=O)C=N.N#CCl (retro-[4+2] cycloaddition)

14
reactant, positions in Å
C 0.5 2.6 -0.4
O -0.3 1.7 0.4
C -0.2 0.4 0.1
C -1.2 -0.5 -0.0
N -0.9 -1.8 -0.3
C 0.3 -2.2 0.3
Cl 0.5 -3.8 0.8
N 1.3 -1.4 0.5
O 1.1 -0.1 -0.1
H 0.3 3.5 0.0
H 1.6 2.3 -0.3
H 0.2 2.5 -1.4
H -2.2 -0.2 0.1
H -1.6 -2.5 -0.2

14
transition state, 53 kJ/mol above the reactant
C 0.6 2.6 -0.1
O -0.4 1.7 0.2
C -0.3 0.4 -0.2
C -1.3 -0.5 -0.1
N -0.9 -1.8 -0.3
C 0.4 -2.2 0.2
Cl 0.4 -3.8 0.8
N 1.4 -1.5 0.2
O 0.8 0.0 -0.7
H 0.3 3.5 0.3
H 1.6 2.3 0.3
H 0.7 2.6 -1.2
H -2.3 -0.3 0.4
H -1.6 -2.5 -0.1

14
product, -150 kJ/mol relative to the reactant
C 0.5 2.2 -1.1
O -0.5 1.5 -0.3
C -0.5 0.2 -0.4
C -1.5 -0.4 0.5
N -1.7 -1.7 0.5
C 1.6 -2.0 1.1
Cl 1.7 -3.2 -0.0
N 1.5 -1.1 1.9
O 0.2 -0.4 -1.2
H 0.4 3.2 -0.9
H 1.5 1.8 -0.8
H 0.4 2.0 -2.1
H -2.0 0.3 1.2
H -2.4 -1.9 1.2

Bond lengths, start to saddle to product (Å; atoms in order): N5-C6 1.37, 1.41, 3.36; N8-O9 1.45, 1.88, 3.37


C=C(Cl)SC(CC)C(C)(C)F → C/C=C/C(C)(C)F.CC(=S)Cl

25
reactant, positions in Å
C 2.7 -2.4 0.2
C 1.8 -1.7 -0.5
Cl 2.1 -1.1 -2.1
S 0.2 -1.4 0.2
C -0.1 0.3 -0.1
C 0.1 1.1 1.2
C 1.6 1.2 1.6
C -1.5 0.5 -0.7
C -1.7 -0.1 -2.0
C -2.6 0.1 0.3
F -1.6 1.9 -0.9
H 3.7 -2.6 -0.3
H 2.6 -2.7 1.2
H 0.6 0.7 -0.9
H -0.2 2.1 1.0
H -0.4 0.7 2.0
H 1.8 1.8 2.5
H 2.0 0.1 1.8
H 2.2 1.6 0.8
H -0.8 0.2 -2.7
H -1.6 -1.2 -2.0
H -2.6 0.2 -2.5
H -3.6 0.3 -0.2
H -2.6 0.7 1.2
H -2.5 -0.9 0.5

25
transition state, 182 kJ/mol above the reactant
C 1.7 -1.6 1.2
C 1.7 -1.9 -0.1
Cl 3.2 -1.9 -1.0
S 0.3 -1.9 -1.0
C -0.1 0.4 -0.5
C 0.7 0.8 0.6
C 1.9 1.6 0.4
C -1.6 0.5 -0.5
C -2.2 -0.2 -1.8
C -2.2 -0.1 0.7
F -1.9 1.8 -0.6
H 2.7 -1.5 1.7
H 0.9 -2.0 1.8
H 0.4 0.6 -1.5
H 0.1 1.1 1.5
H 1.3 -0.4 1.0
H 2.6 1.6 1.2
H 2.5 1.2 -0.5
H 1.7 2.7 0.1
H -1.7 0.2 -2.7
H -2.2 -1.2 -1.7
H -3.3 0.2 -1.8
H -3.3 0.0 0.7
H -1.9 0.5 1.6
H -2.0 -1.1 0.9

25
product, +47 kJ/mol relative to the reactant
C 1.3 -2.0 1.5
C 1.4 -2.5 0.1
Cl 2.9 -2.0 -0.7
S 0.4 -3.5 -0.7
C -0.1 0.8 -0.4
C 0.7 1.8 0.1
C 2.2 1.8 0.0
C -1.6 0.7 -0.4
C -2.2 0.7 -1.7
C -2.0 -0.4 0.5
F -2.0 1.9 0.2
H 2.2 -2.3 2.1
H 0.4 -2.4 1.9
H 0.4 -0.0 -1.0
H 0.2 2.6 0.6
H 1.3 -0.9 1.5
H 2.6 1.8 1.0
H 2.6 1.0 -0.5
H 2.5 2.7 -0.5
H -1.9 1.5 -2.3
H -1.9 -0.2 -2.2
H -3.3 0.6 -1.6
H -3.1 -0.4 0.6
H -1.6 -0.3 1.5
H -1.7 -1.4 0.1

Changing bonds at start, saddle and product (Å; atoms numbered as listed): S4-C5 1.83, 2.35, 4.28; C6-H16 1.09, 1.40, 3.09; C1-H16 4.79, 1.32, 1.09


CC1CCCC1=O → CC1CCC=C1O ([1,3] hydrogen shift)

17
reactant, positions in Å
O 1.0 1.8 -1.3
C 0.7 0.9 -0.5
C -0.2 -0.3 -0.7
C -0.6 -0.7 0.7
C 0.7 -0.4 1.5
C 1.2 0.9 1.0
C -1.3 0.0 -1.7
H 0.5 -1.0 -1.2
H -1.4 -0.1 1.0
H -0.9 -1.8 0.7
H 1.4 -1.2 1.3
H 0.5 -0.4 2.6
H 2.2 1.1 1.1
H 0.7 1.7 1.5
H -2.0 0.8 -1.3
H -1.9 -0.9 -1.9
H -0.9 0.4 -2.6

17
transition state, 313 kJ/mol above the reactant
O 0.7 2.1 -0.8
C 0.7 0.9 -0.3
C -0.1 -0.3 -0.7
C -0.6 -0.8 0.7
C 0.6 -0.5 1.6
C 1.2 0.7 1.0
C -1.3 0.0 -1.7
H 0.5 -1.0 -1.2
H -1.4 -0.3 1.0
H -0.8 -1.9 0.6
H 1.3 -1.3 1.6
H 0.3 -0.3 2.6
H 2.3 0.9 1.1
H 1.0 2.1 0.5
H -1.9 0.8 -1.2
H -1.9 -0.9 -1.9
H -0.9 0.4 -2.6

17
product, +49 kJ/mol relative to the reactant
O 1.0 1.8 -1.1
C 0.7 0.8 -0.2
C -0.2 -0.3 -0.7
C -0.5 -1.0 0.6
C 0.6 -0.7 1.6
C 1.2 0.6 1.0
C -1.4 0.2 -1.5
H 0.4 -0.9 -1.4
H -1.5 -0.6 1.0
H -0.7 -2.1 0.5
H 1.4 -1.4 1.6
H 0.3 -0.6 2.6
H 1.9 1.3 1.6
H 1.6 2.4 -0.7
H -2.0 0.9 -0.8
H -2.0 -0.6 -1.7
H -1.1 0.8 -2.4

Changing bonds at start, saddle and product (Å; atoms numbered as listed): C6-H14 1.09, 1.50, 2.52; O1-H14 2.80, 1.33, 0.96